Hydrogen transfer between molecules, calculated barrier and reaction energy (gas phase, no zero-point energy; relative to the pair in contact; products in contact)

barrier, reaction energy in eV
- COC(=O)OCS(C)(=O)=O.[CH2-]C#N → CC#N.COC(=O)OC=S(C)(=O)[O-]: 0.52 ± 0.04, -0.11 ± 0.04
- COC(=O)OCCC(C)=O.[F-] → C=C([O-])CCOC(=O)OC.F: 0.36 ± 0.03, 0.32 ± 0.03
- COC(=O)OCC=O.O=[N+]=O → COC(=O)/[O+]=C\C=O.O=[NH+][O-]: 1.54 ± 0.03, 0.67 ± 0.03
- COC(=O)COC(=O)OC.[C-]#N → C#N.COC(=O)O/C=C(\[O-])OC: 0.63 ± 0.04, 0.45 ± 0.04
- COC(=O)OCC1CO1.C[O-] → CO.COC(=O)OCC1[CH-]O1: 0.66 ± 0.02, 0.54 ± 0.02
- C=CCOC(=O)OC.[CH2-]C#N → C=CCOC(=O)O[CH2-].CC#N: 1.04 ± 0.03, 0.80 ± 0.03
- COC(=O)OCOc1ccccc1.[OH-] → O.[CH2-]OC(=O)OCOc1ccccc1: 0.28 ± 0.03, 0.24 ± 0.02
- C=CCCl.C=[N+]([O-])[O-] → C=C[CH-]Cl.C[N+](=O)[O-]: 1.14 ± 0.03, 0.95 ± 0.02
- COC(=O)OCCO.[CH2-]C#N → CC#N.[CH2-]OC(=O)OCCO: 0.97 ± 0.03, 0.77 ± 0.03
- COC(=O)OCO.[CH2-]C#N → CC#N.[CH2-]OC(=O)OCO: 0.92 ± 0.03, 0.71 ± 0.03
- COC(=O)OCCC(C)=O.[CH2-]C#N → CC#N.[CH2-]OC(=O)OCCC(C)=O: 1.09 ± 0.04, 0.92 ± 0.04
- C=CCOC(=O)OC.O=[N+]=O → C=C/C=[O+]/C(=O)OC.O=[NH+][O-]: 0.89 ± 0.03, -1.36 ± 0.03
- CCCOC(=O)OC.[OH-] → CC[CH-]OC(=O)OC.O: 0.48 ± 0.02, 0.46 ± 0.02
- COC(=O)OCc1ccc(F)cc1.[OH-] → COC(=O)O[CH-]c1ccc(F)cc1.O: 0.34 ± 0.04, -0.02 ± 0.04
- C=C[O-].COC(=O)OCC(F)F → CC=O.[CH2-]OC(=O)OCC(F)F: 1.42 ± 0.04, 1.20 ± 0.04